[R]C1CS1 with hydrogen chloride: calculated barriers against R (electronic energies, gas phase; relative to separate molecules; lowest routes found; from a machine-learned potential, ±1.9 kJ/mol)

R = fluoromethyl: Cl.FCC1CS1 → FCC(Cl)CS

barrier relative to R = H, reaction energy (kJ/mol)
R = mercapto, -68, -67
R = methoxymethyl, -43, -65
R = propynyl, -33, -61
R = cyclopropyl, -30, -66
R = trifluoromethoxy, -23, -69
R = chloromethyl, -6, -64
R = fluoromethyl, 0, -61
R = H, 0, -69
(R = H: 188 kJ/mol)